[4+2] cycloaddition, calculated (gas phase, no zero-point energy; relative to separate molecules; closed-shell steps only)

(barrier; eV)
C=CC(=C)CF.O=C=C=C(N=O)N1OO1 → C=C[C@@]1(CF)COC#C[C@@]1(N=O)N1OO1: 2.24 ± 0.10
OC1=CC/1=N\P.SC1=CCC=N1 → OC1=C[C@@]12[C@@H]1C[C@@H](N=C1S)N2P: 0.68 ± 0.04
C=CCOCOC.c1ccoc1 → COCOC[C@@H]1C[C@H]2C=C[C@@H]1O2: 1.18 ± 0.02
COCOCc1ccco1.c1ccoc1 → COCOC[C@@]12OC=C[C@@H]1[C@@H]1C=C[C@H]2O1: 1.29 ± 0.03
C=CC(=C)CF.O=C=C=C(N=O)N1OO1 → C=CC1(CF)CON=C(N2OO2)C1=C=O: 0.55 ± 0.10
CC(C)=NC=S.NN1C=CCC1 → CC1(C)N=CS[C@@H]2CCN(N)[C@@H]21: 0.83 ± 0.04
C#CCCOCOC.C=CC=C → COCOCCC1=CCC=CC1: 1.20 ± 0.02
C1=COPC=C1.O=C(O)C12[CH-][S+]1O2 → O[C@@]1(C23[CH-][S+]2O3)O[C@H]2C=C[C@@H]1PO2: 1.63 ± 0.04
C=CC/C=C\Br.CC#CC(C)=O → C=CC[C@@H]1OC(C)=C=C(C)[C@@H]1Br: 1.76 ± 0.09
C1=CCSC=C1.N#CC(=O)CP → PCC1=C=N[C@@H]2CSC=C[C@@H]2O1: 2.32 ± 0.04
C#C/N=C(/C)F.CC1(Br)C=N1 → C[C@@]1(F)N=C=CN2[C@H]1[C@@]2(C)Br: 1.04 ± 0.04
C1=CCC=C1.COCOCC(=O)O → COCOC[C@@]1(O)O[C@H]2C=C[C@@H]1C2: 1.54 ± 0.02